Substituent effects on [R]c1ccccc1 with hydrogen cyanide ([4+2] cycloaddition), calculated (gas phase, no zero-point energy; relative to separate molecules; lowest routes found; from a machine-learned potential, ±0.8 kcal/mol)

R = aminomethyl: C#N.NCc1ccccc1 → NC[C@]12C=C[C@H](C=C1)C=N2

barrier, reaction energy (kcal/mol)
methylthio: 44.2, 24.6
trifluoromethyl: 46.0, 22.4
silyl: 45.5, 26.8
cyclopropyl: 44.5, 22.6
ethyl: 46.3, 22.5
methoxycarbonyl: 46.9, 27.6
4-fluorophenyl: 45.4, 25.0
aminomethyl: 42.7, 20.6